Lowest calculated barriers found (gas phase, electronic energies; relative to separate molecules; closed-shell steps only)

**FC1CCNN1.N#C/N=C(\Cl)Br**

| product | barrier (kcal/mol) | reaction energy (kcal/mol) | kind |
|---|---|---|---|
| N=C=N[C@@](Cl)(Br)[C@H]1C[C@H](F)NN1 | 67.3 ± 2.2 | -21.6 ± 0.8 | addition |